Computed reactions, easiest found (gas phase, no zero-point energy; reactants and products apart; ±0.7 kcal/mol)

reaction, reaction energy, barrier (kcal/mol)
FCNC[SiH3].NC(S)CO>>NC(S)CO[SiH2]CNCF.[H][H],-19.3,44.3
FCNC[SiH3].NC(S)CO>>CC(N)S.O[SiH2]CNCF,-39.6,76.0